Ring closure (ring of 6), calculated barrier and reaction energy (gas phase, no zero-point energy; machine-learned potential, ±0.03 eV)

(barrier, reaction energy; eV)
C=C/N=C(/C)C#CC | CC1=C=C(C)N=CC1 | 1.57 | 0.54
C=C(CO)/C(N=O)=N\C(=O)Br | O=NC1=C(CO)COC(Br)=N1 | 1.36 | -0.05
C=N/C(C)=C(/NC)C(=C)F | CNC1=C(F)CCN=C1C | 0.92 | -1.16
C#C/C=C(/C)N=C | CC1=NCC=C=C1 | 1.29 | 0.26